Partners for COCS: lowest calculated barriers found (gas phase, electronic energies; reactants and products apart; closed-shell steps only; from a machine-learned potential, ±2 kJ/mol)

| partner | products | barrier (kJ/mol) | reaction energy (kJ/mol) |
|---|---|---|---|
| formonitrile oxide | C=S.CO/C=N\O | 116 | -33 |
| imidazole | COCSC1C=NCN1 | 187 | 18 |
| methylenetrimethylphosphorane | COCSP(C)(C)(C)C | -15 | -83 |
| dimethylborane | CB(C)COCS.[H][H] | 129 | 10 |
| hydroxyborane | COCSBO.[H][H] | 118 | -69 |
| hydrogen sulfide | CS.OCS | 282 | -27 |